Substituent effects on [R]CC(=O)Cl with 1,3-butadiene (addition), calculated (gas phase, no zero-point energy; relative to separate molecules; lowest routes found; machine-learned potential, ±3 kJ/mol)

R = trifluoromethoxy: C=CC=C.O=C(Cl)COC(F)(F)F → C=C=CCC(O)(Cl)COC(F)(F)F

barrier, kJ/mol
C=CC=C.O=C(Cl)COC(F)(F)F → C=C=CCC(O)(Cl)COC(F)(F)F: 175
C=CC=C.O=CCC(=O)Cl → C=C=CCC(O)(Cl)CC=O: 179
C=CC=C.O=C(Cl)CF → C=C=CCC(O)(Cl)CF: 183
C=CC=C.O=C(Cl)CO → C=C=CCC(O)(Cl)CO: 184
C=CC=C.CC(=O)Cl → C=C=CCC(C)(O)Cl: 191
C=CC=C.O=C(Cl)CC(F)(F)F → C=C=CCC(O)(Cl)CC(F)(F)F: 203
C=CC=C.O=C(Cl)Cc1ccc(Cl)cc1 → C=C=CCC(O)(Cl)Cc1ccc(Cl)cc1: 208